Calculated relative energies of isomers, kcal/mol (gas phase, electronic energies; best shapes found; ±0.6 kcal/mol)

CN1CC2NCCC2=C1Cl < C=NC1CN(C)C(Cl)=C1C < C=N[C@@H]1C=[N+](C)[C-](Cl)[C@H]1C < C=N[C]CN(C)/C(Cl)=C/C
0.0, 3.8, 33.8, 48.8

C=C1CCSC=C1N < C=C1CCSCC1=N < C=C(C#N)CCSC < C=CCCSCC#N < C=CC(=C)C(=N)CS < C=C(N)C(=C)CC=S < CC12CCSCC1=N2
0.0, 1.9, 5.2, 9.0, 20.4, 21.8, 27.0

C/N=C(C=O)/C(C)=C/F < CC1=C(C=O)N(C)C1F < C=NC(F)C(C)=C=CO < CC1=C(F)N(C)/C1=C\O
0.0, 8.0, 17.6, 19.8

C=C1CC=NN1 < [C-]#[N+]N=C(C)C < [C-]#[N+]NC(=C)C < C=C(C)N1C=N1 < C=C(C)[NH+]1[C-]=N1
0.0, 18.5, 30.1, 48.4, 54.0